Isomers, calculated energies in kcal/mol (gas phase, no zero-point energy; best shapes found)

CP(C)C(O)C(=O)CO < CP(C)/C(O)=C(\O)CO < CP(C)C(O)/C(O)=C\O < CP(C)[C@H]1O[C@]1(O)CO
0.0, 12.2 ± 0.6, 15.8 ± 0.6, 18.8 ± 0.6

CC(=O)NC(O)C(=O)CO < C[C@]1(O)N[C@H](C(=O)CO)O1 < C/C([O-])=N/C([OH2+])C(=O)CO
0.0, 28.5 ± 0.7, 52.0 ± 0.7

O=C(C(O)CO)C1CC1 < O=C(CO)C(O)C1CC1 < OC/C(O)=C(\O)C1CC1 < O/C=C(/O)C(O)C1CC1
0.0, 2.1 ± 0.4, 14.3 ± 0.4, 15.2 ± 0.4

OC1=CC2=C(C(=S)CC2)C1S < OC1=C(S)C2C(=S)CCC2=C1 < OC1C=C2CCC(=S)C2=C1S < O[C@]12C=C3CCC(=S)[C@@H]3[C@H]1S2
0.0, 8.7 ± 0.8, 9.0 ± 0.8, 15.3 ± 0.8

C=C(C#CCCC=N)CC < CCC1=C=CCC/C=N/C1 < C=N[C@H]1CC[C@@H]1C#CCC < CCC1=C=C2CCC2NC1
0.0, 6.4 ± 0.7, 11.8 ± 0.7, 24.5 ± 0.7

CC/C(P)=C\N(S)CC < CCC(=P)CN(S)CC < CCC1=[PH2]SN(CC)C1
0.0, 0.1 ± 0.6, 18.2 ± 0.6

CC1=NCC(C)O/C1=N\N < C/C=C/N=C(/C)C(=O)NN < CC(=O)C/N=C(C)\C=N\N < C/C=C/N=C(C)\C(O)=N\N < C=CC/N=C(C)\C(O)=N\N
0.0, 6.6 ± 0.7, 12.1 ± 0.7, 13.7 ± 0.7, 20.7 ± 0.7

CC[C@]1(C)O[C@H](N)O[C@H]1C < CC[C@@]1(C)O[C@H](N)O[C@H]1C < C/C=C(\C)[C@H](C)O[C@@H](N)O
0.0, 0.7 ± 0.7, 11.7 ± 0.7

C/C=C(CF)/N=C(/C)Br < C[C@H]1C(CF)=N[C@@]1(C)Br < C=C(Br)N/C(=C/C)CF
0.0, 6.3 ± 0.6, 10.8 ± 0.6

CSC#CC(Br)=C=C/C=N/O < CSC#C/C(Br)=C1/CC1N=O < CSC#C/C(Br)=C1\CC1N=O < CSC#CC(Br)=C1[C@H]2[C@H]1N2O < CSC=C=C(Br)C1=C2C1N2O
0.0, 19.2 ± 0.8, 19.6 ± 0.8, 42.1 ± 0.8, 54.3 ± 0.8